Partners for C=Cc1ccccc1: lowest computed barriers found (electronic energies, gas phase; relative to separate molecules; ±0.6 kcal/mol)

| partner | products | barrier (kcal/mol) | reaction energy (kcal/mol) |
|---|---|---|---|
| ozone | c1ccc(C2COOO2)cc1 | 1.8 | -53.9 |
| formonitrile oxide | C1=NOCC1c1ccccc1 | 12.7 | -42.8 |
| isoprene | C=C(C)[C@H]1CC=C2C=CC=C[C@H]2C1 | 31.9 | -10.9 |
| formic acid | CC(OC=O)c1ccccc1 | 33.9 | -15.5 |
| methyl vinyl ether | CO[C@H]1CC=C2C=CC=C[C@@H]2C1 | 35.8 | -11.9 |
| 1-methoxybutadiene | C=CC1=C[C@H]2C=C[C@@H]1C[C@H]2/C=C\OC | 35.9 | 2.8 |
| methylamine | CNC(C)c1ccccc1 | 52.7 | -18.2 |